Calculated reaction energies (gas phase, no zero-point energy; reactants and products apart; ±2 kJ/mol)

# O=C1CC=CC(Cl)C1

| product | reaction energy (kJ/mol) |
|---|---|
| Cl.O=C1C=CC=CC1 | 47 |
| Cl.O=C1CC=C=CC1 | 240 |
| OC1=CC=CC(Cl)C1 | 24 |
| OC1=CC(Cl)C=CC1 | 26 |
| O[C@@]12CC(Cl)=C[C@@H]1C2 | 101 |
| C=C(Cl)/C=C\CC=O | 112 |

# CPNCSN.NCC(=S)CF

| product | reaction energy (kJ/mol) |
|---|---|
| CP(NCSN)C(S)(CN)CF | -121 |